Lowest calculated barriers found (gas phase, no zero-point energy; relative to separate molecules; products apart, ions in contact)

# BrSC1C=C1.C1=CNC1
* BrS[C@@H]1C[C@@H]1[C@H]1C=NC1, barrier 18 ± 1 kcal/mol; reaction energy -60 ± 1 kcal/mol  (addition)

---

# NCPC(=O)O
* [NH3+]C/P=C(\[O-])O, barrier 35 ± 1 kcal/mol; reaction energy 16 ± 1 kcal/mol  ([1,3] hydrogen shift)
* C=N.OC(O)=P, barrier 41 ± 1 kcal/mol; reaction energy 43 ± 1 kcal/mol
* NCP.O=C=O, barrier 51 ± 1 kcal/mol; reaction energy -4 ± 1 kcal/mol  (loss of carbon dioxide)
* OC1(O)NCP1, barrier 56 ± 1 kcal/mol; reaction energy 22 ± 1 kcal/mol
* NCP=C(O)O, barrier 57 ± 1 kcal/mol; reaction energy 22 ± 1 kcal/mol  ([1,3] hydrogen shift)
* O.O=C1NCP1, barrier 57 ± 1 kcal/mol; reaction energy 15 ± 1 kcal/mol  (loss of water)
* NCPO.[C-]#[O+], barrier 58 ± 1 kcal/mol; reaction energy 7 ± 1 kcal/mol  (loss of carbon monoxide)
* NCP=C=O.O, barrier 64 ± 1 kcal/mol; reaction energy 24 ± 1 kcal/mol  (loss of water)

---

# CCNC(N)(Cl)OC#N
* CCNC(=N)Cl.N=C=O, barrier 6 ± 1 kcal/mol; reaction energy -17 ± 1 kcal/mol  (loss of isocyanic acid)
* CC/[NH+]=C(/N)OC#N.[Cl-], barrier 18 ± 1 kcal/mol; reaction energy 0 ± 1 kcal/mol  (dissociation)
* CCNC(N)=O.N#CCl, barrier 24 ± 1 kcal/mol; reaction energy -12 ± 1 kcal/mol
* CCNC(=N)OC#N.Cl, barrier 26 ± 1 kcal/mol; reaction energy 6 ± 1 kcal/mol  (loss of hydrogen chloride)

---

# CN(N)CSC=N
* CN1CSC(N)N1, barrier 54 ± 1 kcal/mol; reaction energy -9 ± 1 kcal/mol
* C=NCSC=N.N, barrier 70 ± 2 kcal/mol; reaction energy -5 ± 1 kcal/mol  (loss of ammonia)